Loss of hydrogen cyanide, calculated barrier (electronic energies, gas phase; closed-shell steps only; machine-learned potential, ±0.03 eV)

barrier in eV
C=NC1(CC)N=CCC1=N | C#N.CCC1=NCCC1=N | 1.87
C=NC(=O)C(=C)C(F)=C=S | C#N.CC(=C=O)C(F)=C=S | 2.50
C#C[C@H]1C=C[C@H](C#N)[C@H]1C | C#CC1=CC=CC1C.C#N | 2.43
N=CCC(=S)N(O)C=O | C#N.CC(=S)N(O)C=O | 4.02
C=NC(=O)/C(C)=C(/C)C(=N)S | C#N.CC(=C=O)C(C)C(=N)S | 2.38
C=C1[C@H](C)[C@@H](Cl)OC[C@H]1C=N | C#N.CC1=CCO[C@H](Cl)[C@H]1C | 1.81